Calculated reaction energies (gas phase, electronic energies; products apart; ±0.6 kcal/mol)

# N=C1OC(O)(F)O1

| product | reaction energy (kcal/mol) |
|---|---|
| N=C=O.O=C(O)F | -22.5 |


# N=C1CC(N)=C(Br)SS1

| product | reaction energy (kcal/mol) |
|---|---|
| C=C(N)C(=S)Br.N=C=S | 25.0 |
| NC1(C(=S)Br)CC(=S)N1 | 18.8 |
| N=C(CC(N)=S)C(=S)Br | 8.6 |
| N#CC/C(N)=C(/Br)SS | 3.3 |